Calculated reaction energies (electronic energies, gas phase; reactants and products apart; closed-shell steps only; machine-learned potential, ±0.7 kcal/mol)

reactant: CC1=NC[C@H](C)[C@H:2]([O:1]C)[NH:3]1
product: CC1=NCC(C)[CH:2]=[N:3]1.C[OH:1]
bonds: broken O1-C2, N3-H4; formed O1-H4
reaction energy: +21.8 kcal/mol

reactant: CO[C@H]1[C@@H](C)CN=[C:2]([CH3:3])[NH:1]1
product: CO[C@@H]([C@@H](C)CN=[C:2]=[CH2:3])[NH2:1]
bonds: broken N1-C2, C3-H4; formed N1-H4
reaction energy: +35.1 kcal/mol

reactant: CC1=NC[C@H](C)[C@H:3]([O:2][CH3:1])[NH:4]1
product: C/C(=N/CC(C)[CH:3]=[O:2])[NH:4][CH3:1]
bonds: broken C1-O2, C3-N4; formed C1-N4
reaction energy: +8.0 kcal/mol

reactant: CO[C@H:1]1[C@@H](C)CN=[C:3](C)[NH:2]1
product: CO[C:1](C(C)C/N=[CH:3]/C)=[NH:2]
bonds: broken C1-H4, N2-C3; formed C3-H4
reaction energy: +10.7 kcal/mol

reactant: CO[C@@H]1[NH:1]C(C)=N[CH2:2][C@@H:3]1C
product: COC(/[N:1]=C(/C)N=[CH2:2])[CH2:3]C
bonds: broken N1-H4, C2-C3; formed C3-H4
reaction energy: +26.1 kcal/mol

reactant: CC/C(C#[C:1]Cl)=C(\O)[CH3:2]
product: CCC(=C=[CH:1]Cl)C(O)=[CH2:2]
bonds: broken C2-H3; formed C1-H3
reaction energy: -3.8 kcal/mol

reactant: C/C(=C(\C#CCl)[CH2:2][CH3:1])[OH:3]
product: CC(C(C#CCl)=[CH2:2])=[O:3].[CH4:1]
bonds: broken C1-C2, O3-H4; formed C1-H4
reaction energy: +12.5 kcal/mol

reactant: CC/[C:1](C#CCl)=[C:2](\O)[CH3:3]
product: CC[C@@:1]1(C#CCl)[C@H:2](O)[CH2:3]1
bonds: broken C3-H4; formed C1-C3, C2-H4
reaction energy: +17.1 kcal/mol

reactant: C/[C:3](O)=[C:2](\C#CCl)C[CH3:1]
product: C[CH:3](O)[C:2]1(C#CCl)C[CH2:1]1
bonds: broken C1-H4; formed C1-C2, C3-H4
reaction energy: +13.8 kcal/mol

reactant: C[C@@](CS)(CON)[O:3][C@H:1](C)[NH2:2]
product: CC(CS)(CON)[OH:3].C[CH:1]=[NH:2]
bonds: broken C1-O3, N2-H4; formed O3-H4
reaction energy: +11.8 kcal/mol

reactant: C/N=C1\SCOC([CH3:1])=C1C=[O:2]
product: C/N=C1\SCOC(=[CH2:1])\C1=C/[OH:2]
bonds: broken C1-H3; formed O2-H3
reaction energy: +11.2 kcal/mol

reactant: C/N=[C:1]1/C(C=O)=C(C)[O:4][CH2:3][S:2]1
product: CN=[C:1]=C(C=O)C(C)=[O:4].[S:2]=[CH2:3]
bonds: broken C1-S2, C3-O4
reaction energy: +35.3 kcal/mol

reactant: C/N=[C:1]1/C(C=O)=C(C)O[CH2:3][S:2]1
product: C/N=[CH:1]/C(C=O)=C(/C)O[CH:3]=[S:2]
bonds: broken C1-S2, C3-H4; formed C1-H4
reaction energy: +17.5 kcal/mol

reactant: C/N=[C:1]1/C(C=O)=[C:4](C)O[CH2:3][S:2]1
product: CN=[C:1]=C(C=O)[CH:4](C)O[CH:3]=[S:2]
bonds: broken C1-S2, C3-H5; formed C4-H5
reaction energy: +19.0 kcal/mol

reactant: C[C:2]1=C(C=O)/C(=N/[CH3:1])SCO1
product: C[CH:2]1OCSC(N=[CH2:1])=C1C=O
bonds: broken C1-H3; formed C2-H3
reaction energy: +9.8 kcal/mol

reactant: ClC1=CO[C:2](C#[C:1]Cl)([Cl:3])S1
product: ClC1=CO[C:2](=C=[C:1](Cl)[Cl:3])S1
bonds: broken C2-Cl3; formed C1-Cl3
reaction energy: -9.0 kcal/mol

reactant: ClC#C[C:1]1(Cl)O[CH:2]=C(Cl)[S:3]1
product: ClC#C[C@@:1]1(Cl)O[C@H:2]1C(Cl)=[S:3]
bonds: broken C1-S3; formed C1-C2
reaction energy: +13.3 kcal/mol

reactant: ClC#[C:1][C:2]1(Cl)O[CH:3]=C(Cl)[S:4]1
product: Cl[C][C:1]1=[C:2](Cl)O[CH:3]1C(Cl)=[S:4]
bonds: broken C2-S4; formed C1-C3
reaction energy: +35.9 kcal/mol

reactant: C[C:1]1=C(F)[S:2]1.NCOC1=[N:3]C1
product: C/[C:1](=C(\F)[S-:2])[N+:3]1=C(OCN)C1
bonds: broken C1-S2; formed C1-N3
reaction energy: -39.5 kcal/mol

reactant: C(/N=[CH:2]\C1C[NH:3]1)=[O:1]
product: C(=N/[C@@H:2]1[C@@H]2C[N:3]21)/[OH:1]
bonds: broken N3-H4; formed O1-H4, C2-N3
reaction energy: +17.7 kcal/mol

reactant: O=C/N=C\[CH:1]1N[CH2:2]1
product: [O-]/C=N\C=[CH:1]\[NH+]=[CH2:2]
bonds: broken C1-C2
reaction energy: +6.5 kcal/mol

reactant: C(/N=[CH:2]\C1N[CH2:3]1)=[O:1]
product: C(=N/[CH:2]1[C@@H]2N[C@H:3]21)/[OH:1]
bonds: broken C3-H4; formed O1-H4, C2-C3
reaction energy: +29.9 kcal/mol

reactant: C(/N=C\[CH:2]1C[NH:3]1)=[O:1]
product: C1=NC=[CH:2]C[NH:3][O:1]1
bonds: broken C2-N3; formed O1-N3
reaction energy: +21.1 kcal/mol

reactant: C(=N/[CH:2]=[O:1])/C1C[NH:3]1
product: C1=N[C@@H:2]([OH:1])[N:3]2C[C@@H]12
bonds: broken N3-H4; formed O1-H4, C2-N3
reaction energy: -4.5 kcal/mol

reactant: CN=C=[C:1]=C=[N:2][NH:3]C1CO1
product: CN=C=[C:1](C#[N:2])[NH:3]C1CO1
bonds: broken N2-N3; formed C1-N3
reaction energy: -47.5 kcal/mol

reactant: CN=C=[C:1]=C=[N:2][NH:3][CH:4]1CO1
product: C1O[C:4]1=[NH:3].CN=C=[CH:1]C#[N:2]
bonds: broken N2-N3, C4-H5; formed C1-H5
reaction energy: -25.6 kcal/mol

reactant: CN=C=C=C=N[NH:1][CH:2]1C[O:3]1
product: CN=C=C=C=N/[N:1]=[CH:2]\C[OH:3]
bonds: broken N1-H4, C2-O3; formed O3-H4
reaction energy: -17.9 kcal/mol